Loss of formaldehyde: 12 computed examples (gas phase, electronic energies; products apart; closed-shell steps only; ±0.6 kcal/mol)

reaction energy in kcal/mol
C=C(C#CBr)OC → C=C=C=CBr.C=O: 16
C/C(CO)=C(/O)Br → C/C=C(\O)Br.C=O: 21
C#CC(OCO)SC(=C)C=O → C#CC(O)SC(=C)C=O.C=O: 17
CC1=NCCC1C=O → C=O.CC1=CCC=N1: 28
C=CCCC(C)COC → C=CCCC(C)C.C=O: 9
COC(C)(C)SBN → C=O.CC(C)SBN: 12
COC(F)C(=N)O → C=O.N/C(O)=C/F: 31
CCOC(C)C#CBr → C=O.CC=C=C(C)Br: 3
C/C(C#CO)=N\CO → C=O.CC(=N)C#CO: 14
BrCOCC1=CN1 → C=C1NC1Br.C=O: -16
O=CC1SCC=C1O → C=O.Oc1ccsc1: 13
CO/C(=C/S)N=C=O → C=O.O=CN=C=CS: 51